Loss of isocyanic acid, calculated reaction energy and barrier (gas phase, electronic energies; products apart; closed-shell steps only; ±0.6 kcal/mol)

(reaction energy, barrier; kcal/mol)
COC(=O)OC(=N)O → COC(=O)O.N=C=O: -4.8, 15.5
CC(F)OC#N → C=CF.N=C=O: -0.5, 38.9
CNC(=O)CC(N)=O → C=C(O)NC.N=C=O: 42.4, 50.5
CC(C)(C)CC(=O)NCC(N)=O → N=C=O.[CH2-]/[NH+]=C(\O)CC(C)(C)C: 76.7, 75.9
O=C1NC(=O)C([N+](=O)[O-])N1 → N=C=O.O=c1[nH]c[n+]([O-])o1: 30.2, 77.7
C=NC(C(N)=O)=C(C)C → CN=C=C(C)C.N=C=O: 24.0, 77.8
CCCBC(Cl)C(N)=O → CCCBCCl.N=C=O: 17.7, 79.6
NC(=O)c1cc(=O)[nH]c(=O)[nH]1 → N=C=O.O=c1cc[nH]c(=O)[nH]1: 18.6, 85.2
COOCC(=O)NCC(N)=O → CNC(=O)COOC.N=C=O: 19.8, 91.6
O=C1NC(=O)C(Br)N1 → N=C1OC1Br.N=C=O: 73.8, 92.9